Computed activation energies (electronic energies, gas phase; relative to separate molecules; closed-shell steps only)

CC1=C=CN(N)CC1
1. CC1=C(/C=N\N)CC1; barrier 41.6 ± 0.6 kcal/mol

C[C@@H]1[C@@H](Br)CC[C@H]1C#N
1. Br.CC1=CCCC1C#N; barrier 51.5 ± 0.7 kcal/mol
2. C=CC(Br)CCC=C=N; barrier 77.0 ± 0.7 kcal/mol
3. C=C[C@H](Br)[C@@H](C)C=C=N; barrier 93.0 ± 0.7 kcal/mol
4. C[C@H]1C=CC[C@@H]1Br.[C-]#[NH+]; barrier 98.8 ± 0.6 kcal/mol

N#C[C@]12OCB[C@H](O1)C(=O)O2
1. N#CC12OCBC(=C(O)O1)O2; barrier 80.8 ± 0.8 kcal/mol
2. N#C[C@@]12O[C][C@@H](O1)B(O)CO2; barrier 88.4 ± 2.1 kcal/mol

CS/N=C1/CCCC(O)[SiH2]1
1. CSNC(=[SiH2])CCCC=O; barrier 47.1 ± 0.7 kcal/mol
2. C=S.N=C1CCCC(O)[SiH2]1; barrier 55.5 ± 0.7 kcal/mol
3. CSNC1=CCCC(O)[SiH2]1; barrier 62.0 ± 0.7 kcal/mol
4. CS/N=C/CCCC1O[SiH2]1; barrier 66.0 ± 0.7 kcal/mol
5. CS/N=C1/CCC=C[SiH2]1.O; barrier 69.9 ± 0.7 kcal/mol
6. CS[SiH2]C(O)CCCC#N; barrier 73.9 ± 2.1 kcal/mol

NN1C(=O)COC1=O
1. O=C1COC2(O)NN12; barrier 80.3 ± 0.6 kcal/mol
2. Nn1c(O)coc1=O; barrier 81.2 ± 0.6 kcal/mol
3. NOC1=NC(=O)OC1; barrier 82.4 ± 0.7 kcal/mol
4. N/N=C1/COC(=O)O1; barrier 82.5 ± 0.6 kcal/mol
5. NOC1=NC(=O)CO1; barrier 89.2 ± 0.8 kcal/mol
6. NNC(=O)OC=C=O; barrier 90.1 ± 0.6 kcal/mol
7. NN(C=O)C(=O)C=O; barrier 101.1 ± 0.6 kcal/mol
8. N=NC(=O)CO[C]O; barrier 105.1 ± 0.6 kcal/mol

N[C@]12C[C@H]1CC/C2=C/S
1. CC1CCC(C=S)=C1N; barrier 33.9 ± 0.6 kcal/mol
2. N.S=CC1=C2CC2CC1; barrier 48.0 ± 0.7 kcal/mol

O=C(O)C[C@H]1C[C@@H]1/C=C/[SiH3]
1. C=C(/C=C\C[SiH3])CC(=O)O; barrier 61.7 ± 2.1 kcal/mol
2. OC(O)=C[C@H]1C[C@@H]1/C=C/[SiH3]; barrier 73.9 ± 0.7 kcal/mol
3. C[C@H]1C[C@@H]1/C=C/[SiH3].O=C=O; barrier 76.7 ± 0.7 kcal/mol
4. O.O=C=C[C@H]1C[C@@H]1/C=C/[SiH3]; barrier 78.0 ± 0.7 kcal/mol
5. O=C1C[C@H]2C[C@@H]2C[C@H]([SiH3])O1; barrier 78.7 ± 0.8 kcal/mol
6. O=C1C[C@H]2C[C@@H]2C[C@@H]([SiH3])O1; barrier 78.7 ± 0.8 kcal/mol

CCC(C)C(=S)OCCl
1. CCC(C)C(=O)SCCl; barrier 52.0 ± 0.6 kcal/mol
2. CCC(C)[C]S.O=CCl; barrier 78.5 ± 0.6 kcal/mol

NO[C@H]1C[C@@H]1Br.SC1=CC1
1. S[C-]1C[C@@H]1[NH2+]O[C@H]1C[C@@H]1Br; barrier 30.4 ± 0.7 kcal/mol
2. C=C(S)C=N.O[C@H]1C[C@@H]1Br; barrier 36.2 ± 2.1 kcal/mol

C/C(CC=S)=N\S
1. C/C(=C\C=S)NS; barrier 49.9 ± 0.5 kcal/mol
2. C=C1CC(S)N1S; barrier 50.0 ± 0.5 kcal/mol
3. C/C(=C/C=S)NS; barrier 52.9 ± 0.5 kcal/mol
4. C=C1CCSN1S; barrier 59.6 ± 2.1 kcal/mol
5. CC1C=CSN1S; barrier 62.3 ± 2.1 kcal/mol
6. C=C=NS.C=CS; barrier 64.0 ± 0.5 kcal/mol

CC(=O)N/C=C\[C@H]1C[C@@H]1B(O)O
1. CC(=O)/N=C/C=C/C(C)B(O)O; barrier 54.6 ± 0.8 kcal/mol

C#CC/C=C\[C@H]1C[C@H]1SC
1. C#CC/C=C\CC(=C)SC; barrier 66.0 ± 2.1 kcal/mol
2. C#C[C@@H]1C[C@H]1[C@H]1C[C@H]1SC; barrier 68.5 ± 0.7 kcal/mol
3. CS[C@@H]1C[C@@H]1/C=C\C1C=C1; barrier 71.3 ± 0.7 kcal/mol